Isomers, calculated energies in kcal/mol (electronic energies, gas phase; best shapes found; ±0.6 kcal/mol)

| isomer | energy |
|---|---|
| NC1=NC=C(C(=O)F)C1 | 0.0 |
| CC(=N)NC#CC(=O)F | 44.0 |
| NC1=[NH+][C-]=C(C(=O)F)C1 | 49.8 |
| C=C(N)NC#CC(=O)F | 52.3 |
| N=C=C(C[C]N)C(=O)F | 66.5 |
| N=C1CC(C(=O)F)=[C-][NH2+]1 | 68.2 |
| N[C]NC1=C(C(=O)F)C1 | 77.5 |

| isomer | energy |
|---|---|
| CCc1cc[nH]c1S | 0.0 |
| CCC1C=CN=C1S | 14.5 |
| CCc1ccn(S)c1 | 15.2 |
| CCC1=CC=NC1S | 15.4 |
| CCC1(S)C=CN=C1 | 20.6 |
| CCC1=CC=[NH+]C1[S-] | 30.0 |